[1,6] hydrogen shift: 10 computed examples (gas phase, electronic energies; closed-shell steps only)

(reaction energy; kcal/mol)
CSC(Cl)CC[O-]>>[CH2-]SC(Cl)CCO  7 ± 1
C=C(C)C(Cl)CC[O-]>>[CH-]=C(C)C(Cl)CCO  14 ± 1
CS(=O)(=O)C(Cl)CC[O-]>>C=S(=O)([O-])C(Cl)CCO  -4 ± 1
CC#CCC(C)(N)[O-]>>[CH2-]C#CCC(C)(N)O  6 ± 1
C#CCCC(C)(N)[O-]>>[C-]#CCCC(C)(N)O  2 ± 1
CC(=O)OCC(C)(N)[O-]>>C=C([O-])OCC(C)(N)O  -6 ± 1
C=NC(=C)C(C)(O)OC=N>>C=C([N-]C)C(C)(O)OC#[NH+]  65 ± 2
C[Si](C)(C)C(Cl)CC[O-]>>[CH2-][Si](C)(C)C(Cl)CCO  12 ± 1
CC(=O)NCC(C)(N)[O-]>>C=C([O-])NCC(C)(N)O  10 ± 1
CNOC1=CCC=C=N1>>CNOC1=N[C]C=CC1  2 ± 2